Isomers by computed energy, kcal/mol (electronic energies, gas phase; best shapes found; ±0.6 kcal/mol)

| isomer | energy |
|---|---|
| CC(C=O)N=C=CC#N | 0.0 |
| C=CC(O)N=C=CC#N | 8.5 |
| CC(C=O)NC#CC#N | 9.7 |
| C[C@H]1[C@H](O)N1C#CC#N | 29.6 |
| C/C=[N+](/C#CC#N)[CH-]O | 67.5 |

| isomer | energy |
|---|---|
| CC1=C(C)C(=N)C=N1 | 0.0 |
| C=N/C(C)=C(/C)C#N | 4.9 |
| CC1=NCC1(C)C#N | 7.6 |
| C=NC(=C)C(C)=C=N | 31.3 |